Loss of ammonia, calculated (gas phase, no zero-point energy; closed-shell steps only; ±0.6 kcal/mol)

barrier in kcal/mol
C/C(=C(\O)F)C1(N)CC1 | CC(C(=O)F)=C1CC1.N | 53.5
CCNOC(N)N | CCNOC=N.N | 54.6
CC(N)(N)C1S/C1=C/C=O | CC(=N)C1S/C1=C/C=O.N | 58.6
CC(F)(Br)C(N)N | CC(F)(Br)C=N.N | 62.2
CC1(C(=N)N)C(=O)CSC1=O | CC1(C#N)C(=O)CSC1=O.N | 64.2
NNCCSNC=O | N.N=CCSNC=O | 65.0
COC/C=N/C(C)N | C/C=N/C=C/OC.N | 67.0
CC(O)CNN | CC(O)C=N.N | 71.6
CPOCC(C)(N)N | C=C(N)COPC.N | 75.4
CCC1(N)C=NCCC1 | CCC1=C=NCCC1.N | 84.1